Lowest calculated barriers found (electronic energies, gas phase; products apart, ions in contact; closed-shell steps only; from a machine-learned potential)

{
 "reactant": "CC/C(C)=C(/C)[SiH2]C",
 "reactions_kj_mol": [
  {
   "product": "C.C=C(C)/C(C)=[SiH]/C",
   "barrier": 345,
   "reaction_energy": 144,
   "error": 9,
   "type": "loss of methane"
  }
 ]
}

{
 "reactant": "C#CC(C)C(=O)C=O",
 "reactions_kj_mol": [
  {
   "product": "Cc1ccoc1C=O",
   "barrier": 226,
   "reaction_energy": -164,
   "error": 1
  },
  {
   "product": "CC1=C=COC1C=O",
   "barrier": 257,
   "reaction_energy": 138,
   "error": 2
  },
  {
   "product": "C#CC(C)[C]O.[C-]#[O+]",
   "barrier": 266,
   "reaction_energy": 205,
   "error": 1,
   "type": "loss of carbon monoxide"
  },
  {
   "product": "CC1(C=O)C=C=CO1",
   "barrier": 295,
   "reaction_energy": 146,
   "error": 1
  },
  {
   "product": "C#C/C(C)=C(/O)C=O",
   "barrier": 297,
   "reaction_energy": -27,
   "error": 1,
   "type": "[1,3] hydrogen shift"
  }
 ]
}

{
 "reactant": "CCC(=N)/N=C\\S",
 "reactions_kj_mol": [
  {
   "product": "CC/C(N)=N/C=S",
   "barrier": 3,
   "reaction_energy": -49,
   "error": 2,
   "type": "[1,5] hydrogen shift"
  },
  {
   "product": "C=C.N=C=NCS",
   "barrier": 268,
   "reaction_energy": 128,
   "error": 2,
   "type": "loss of ethylene"
  }
 ]
}

{
 "reactant": "CC1(O/C(Br)=C/N)C=CC1",
 "reactions_kj_mol": [
  {
   "product": "CC1=C[C@@H]([C@H](N)C(=O)Br)C1",
   "barrier": 92,
   "reaction_energy": -115,
   "error": 3,
   "type": "[3,3] sigmatropic shift"
  },
  {
   "product": "C=C1C=CC1.NCC(=O)Br",
   "barrier": 150,
   "reaction_energy": 4,
   "error": 3
  },
  {
   "product": "C=C/C=C(/C)O/C(Br)=C/N",
   "barrier": 178,
   "reaction_energy": -52,
   "error": 3,
   "type": "ring opening"
  },
  {
   "product": "C[C@@]12C=C[C@@H]1[C@H](N)[C@@H](Br)O2",
   "barrier": 203,
   "reaction_energy": -82,
   "error": 3
  },
  {
   "product": "CC1=CC=C1.NCC(=O)Br",
   "barrier": 224,
   "reaction_energy": 142,
   "error": 3
  }
 ]
}

{
 "reactant": "CC(Cl)CC(N)N",
 "reactions_kj_mol": [
  {
   "product": "C=CCC(N)N.Cl",
   "barrier": 226,
   "reaction_energy": 90,
   "error": 2,
   "type": "loss of hydrogen chloride"
  },
  {
   "product": "C/C=C/C(N)N.Cl",
   "barrier": 231,
   "reaction_energy": 81,
   "error": 2,
   "type": "loss of hydrogen chloride"
  },
  {
   "product": "C/C=C/C(N)[NH3+].[Cl-]",
   "barrier": 268,
   "reaction_energy": 32,
   "error": 2,
   "type": "loss of chloride"
  },
  {
   "product": "CC(Cl)/C=C\\N.N",
   "barrier": 286,
   "reaction_energy": 55,
   "error": 2,
   "type": "loss of ammonia"
  },
  {
   "product": "NC(N)CCCCl",
   "barrier": 310,
   "reaction_energy": 7,
   "error": 2
  },
  {
   "product": "C[C@@H](Cl)[C@@H](N)CN",
   "barrier": 460,
   "reaction_energy": 10,
   "error": 2
  }
 ]
}

{
 "reactant": "NC1(S)C=CC1",
 "reactions_kj_mol": [
  {
   "product": "C=C/C=C(/N)S",
   "barrier": 124,
   "reaction_energy": -64,
   "error": 2,
   "type": "ring opening"
  },
  {
   "product": "[NH3+]C1([S-])C=CC1",
   "barrier": 136,
   "reaction_energy": 89,
   "error": 2,
   "type": "[1,3] hydrogen shift"
  },
  {
   "product": "N=C1C=CC1.S",
   "barrier": 162,
   "reaction_energy": 56,
   "error": 2,
   "type": "loss of hydrogen sulfide"
  },
  {
   "product": "N[C@@]12CC[C@@H]1S2",
   "barrier": 241,
   "reaction_energy": -28,
   "error": 2
  }
 ]
}